Easiest reactions found, calculated (gas phase, electronic energies; products apart; closed-shell steps only)

COC1=C(C(C)=O)C1=C=O

| product | barrier (kcal/mol) | reaction energy (kcal/mol) | kind |
|---|---|---|---|
| COC(=C=C=O)C(C)=C=O | 29.3 ± 0.6 | -45.1 ± 0.4 |  |
| C=C1O/C1=C(/C=C=O)OC | 54.0 ± 0.4 | -0.7 ± 0.4 |  |
| CO[C@H]1C(=C=O)[C@]12CC2=O | 77.6 ± 2.1 | 7.8 ± 0.4 |  |

CC(Br)C=C=N

| product | barrier (kcal/mol) | reaction energy (kcal/mol) | kind |
|---|---|---|---|
| Br.C/C=C\C#N | 29.2 ± 0.4 | -7.0 ± 0.5 | loss of hydrogen bromide |
| N=C=CCCBr | 63.7 ± 0.4 | 2.2 ± 0.4 |  |
| C[C@H](Br)[C@@H]1C=N1 | 64.3 ± 0.4 | 17.3 ± 0.4 |  |

C=C=C=C(N)CCC

| product | barrier (kcal/mol) | reaction energy (kcal/mol) | kind |
|---|---|---|---|
| CC#CC(=N)CCC | 46.4 ± 0.6 | -12.4 ± 0.6 | [1,5] hydrogen shift |
| C=C=CC(=N)CCC | 48.7 ± 0.6 | -11.2 ± 0.6 | [1,3] hydrogen shift |
| CC#C/C(N)=C/CC | 56.0 ± 0.6 | -9.8 ± 0.6 | [1,5] hydrogen shift |
| C=C.C=C=CC(=C)N | 56.9 ± 0.6 | 17.3 ± 0.6 | loss of ethylene |
| C=C=[C-]/C([NH3+])=C/CC | 77.7 ± 0.6 | 56.1 ± 0.6 | [1,3] hydrogen shift |

C=CO[C@H]1CCOC[C@H]1C

| product | barrier (kcal/mol) | reaction energy (kcal/mol) | kind |
|---|---|---|---|
| CC1C=CCOC1.CC=O | 55.5 ± 0.5 | 7.8 ± 0.4 | loss of acetaldehyde |

CC#CSC1O[SiH2]1

| product | barrier (kcal/mol) | reaction energy (kcal/mol) | kind |
|---|---|---|---|
| CC(=C=S)[SiH2]C=O | 25.2 ± 0.5 | -16.2 ± 0.5 |  |
| CC#CS[SiH2]C=O | 42.7 ± 0.5 | -13.9 ± 0.5 |  |
| C=C=C1SC1[SiH2]O | 49.7 ± 0.5 | -28.1 ± 0.5 |  |

C=CC=C=CCN(C)C

| product | barrier (kcal/mol) | reaction energy (kcal/mol) | kind |
|---|---|---|---|
| CN(C)C/C=C1/C=CC1 | 38.1 ± 0.6 | -2.1 ± 0.6 | ring closure (ring of 4) |
| CN(C)C/C=C1\C=CC1 | 39.3 ± 0.6 | -2.0 ± 0.6 | ring closure (ring of 4) |
| C/C=C\C1=CC1N(C)C | 61.1 ± 0.7 | 13.4 ± 0.6 |  |
| CN(C)CC1=CC=CC1 | 66.5 ± 0.7 | -30.1 ± 0.6 |  |
| C#C/C=C\CCN(C)C | 69.4 ± 2.1 | 2.0 ± 0.6 | [1,5] shift of a group |
| C#C.C#CCCN(C)C | 76.3 ± 0.6 | 44.9 ± 0.6 | loss of acetylene |

CC1=CC=NC12C(Cl)=C2CO

| product | barrier (kcal/mol) | reaction energy (kcal/mol) | kind |
|---|---|---|---|
| CC12C=CN=C1C(CO)=C2Cl | 27.9 ± 0.8 | 0.3 ± 0.8 | [1,5] shift of a group |
| Cc1cc[nH]c1/C([C]Cl)=C/O | 55.1 ± 0.8 | 9.8 ± 2.1 |  |

C/C=C(CO)/C(CC)=N\C#N

| product | barrier (kcal/mol) | reaction energy (kcal/mol) | kind |
|---|---|---|---|
| CC/C(=N/C#N)C1(CC)CO1 | 73.5 ± 0.8 | 9.4 ± 0.8 |  |
| C/C=C/C(CC)=N\C#N.C=O | 90.8 ± 0.8 | 15.7 ± 0.8 | loss of formaldehyde |